Lowest calculated barriers found (gas phase, electronic energies; relative to separate molecules; ±0.8 kcal/mol)

Start: NCN=C=O.OC#CC1=NC1

| product | reaction energy (kcal/mol) | barrier (kcal/mol) |
|---|---|---|
| NCNC(=O)C(=C=O)C1=NC1 | -55.9 | 9.4 |
| NCNC(=O)N1C=C1C#CO | 9.2 | 46.6 |